Isomers, calculated energies in kcal/mol (gas phase, electronic energies; best shapes found; machine-learned potential)

P=Cc1cnccn1 < N#C/C=N\C=C=CP < P/C=C1/C=NC=C=N1
0.0, 44.5 ± 2.1, 63.3 ± 2.1

---

C1=C[SiH2][C@@H]2CC[C@H]2C1 < C=C1C[C@@H]2CC[C@H]2[SiH2]1 < C#CCC(=C)C(C)[SiH3] < C#CC[C@@H]1CC[C@H]1[SiH3]
0.0, 14.0 ± 0.6, 31.1 ± 0.6, 35.4 ± 0.6